Lowest calculated barriers found (gas phase, no zero-point energy; relative to separate molecules; products apart, ions in contact; closed-shell steps only)

reaction, barrier, reaction energy (kJ/mol)
N=CCOC(F)(F)F >> N/C=C/OC(F)(F)F  271 ± 2  11 ± 2
N=CCOC(F)(F)F >> FC1COC(F)(F)N1  389 ± 2  -52 ± 2
N=CCOC(F)(F)F >> N#CCOC(F)(F)F.[H][H]  434 ± 2  90 ± 2
N=CCOC(F)(F)F >> C#N.COC(F)(F)F  438 ± 2  32 ± 2
[C-]#[N+][SiH3].[C-]#[O+] >> [C-]#[N+]C(=O)[SiH3]  204 ± 2  108 ± 1
[C-]#[N+][SiH3].[C-]#[O+] >> [O-]C=C=[N+]=[SiH2]  226 ± 2  176 ± 2
FC1(OCl)CCCN1S >> O=C(F)CCCN=[SH+].[Cl-]  137 ± 9  95 ± 9
FC1(OCl)CCCN1S >> FC1(Cl)OCCCN1S  186 ± 3  -134 ± 3
FC1(OCl)CCCN1S >> F.SN1CCC=C1OCl  215 ± 3  102 ± 3
[NH+]#CN(CO)[B-](F)(F)F >> N=C(F)N(CO)B(F)F  135 ± 3  37 ± 3
[NH+]#CN(CO)[B-](F)(F)F >> C=[N+](C#N)[B-](F)(F)F.O  152 ± 3  73 ± 3
[NH+]#CN(CO)[B-](F)(F)F >> N=C/[N+](=C/O)[B-](F)(F)F  234 ± 3  -67 ± 3
[NH+]#CN(CO)[B-](F)(F)F >> N#C/[N+](=C/O)[B-](F)(F)F.[H][H]  283 ± 3  83 ± 3
[NH+]#CN(CO)[B-](F)(F)F >> N#C[NH+](CO)[B-](F)(F)F  325 ± 3  4 ± 3
C#CC(=N)CCF >> C=C=C=N.C=CF  263 ± 2  146 ± 2
C#CC(=N)CCF >> C#C[C@@]1(N)C[C@H]1F  274 ± 2  66 ± 2
C#CC(=N)CCF >> N=C1CC/C1=C\F  382 ± 9  -38 ± 2
C#CC(=N)CCF >> C=C1C(=N)C1CF  413 ± 2  74 ± 2
C#CC(=N)CCF >> C#CC#N.CCF  441 ± 2  36 ± 2
C=COC.N=CCCCO >> CC=O.CNC1CCCO1  204 ± 3  -84 ± 3
C=COC.N=CCCCO >> COC(C)OCCCC=N  207 ± 3  -80 ± 3
C=COC.N=CCCCO >> COCC[C@@H]1CC[C@H](O)N1  305 ± 9  -138 ± 3
C=COC.N=CCCCO >> COCCC(O)CCC=N  421 ± 4  -90 ± 3
BO.CC(=N)CO >> BOC(C)(N)CO  155 ± 2  -42 ± 2
BO.CC(=N)CO >> BOCO.C[C]N  378 ± 2  194 ± 2
BO.CC(=N)CO >> C/C=[NH+]/[BH2-]O.C=O  431 ± 2  39 ± 2
N=CCCCl.NN >> NNC(N)CCCl  184 ± 2  -75 ± 2
N=CCCCl.NN >> N=CCC[NH2+]N.[Cl-]  212 ± 2  -74 ± 2
N=CCCCl.NN >> CCCl.N=CNN  316 ± 2  -43 ± 2
C=CC(=C)C.CC(=O)CC=N >> CC(=O)CC1CC(C)=CCN1  104 ± 3  -143 ± 3
C=CC(=C)C.CC(=O)CC=N >> C=C(C)C(C)N/C=C\C(C)=O  152 ± 3  -115 ± 3
N=C(F)C[SiH3] >> C=C=N.F[SiH3]  144 ± 1  -4 ± 1
N=C(F)C[SiH3] >> C=C(F)N[SiH3]  229 ± 1  -9 ± 1
N=C(F)C[SiH3] >> F.N=C=C[SiH3]  243 ± 2  102 ± 2
N=C(F)C[SiH3] >> [NH2+]=C(F)C[SiH2-]  292 ± 1  174 ± 2
N=C(F)C[SiH3] >> FC1C[SiH2]N1  348 ± 2  -43 ± 2
N=C(F)C[SiH3] >> N=C(F)C=[SiH2].[H][H]  354 ± 2  234 ± 1
CS(=O)(=O)CC(=N)Oc1ccccc1 >> CS(=O)(O)=CC(=N)Oc1ccccc1  248 ± 4  160 ± 4
CS(=O)(=O)CC(=N)Oc1ccccc1 >> CS1(=O)(O)CC(Oc2ccccc2)=N1  275 ± 4  249 ± 4
CB(O)N1CC1.OC1([SiH3])CN1 >> CCN([SiH2]C1(O)CN1)B(C)O  217 ± 3  -271 ± 3